Calculated barriers for different R in [R]N(CC)C(=O)O (loss of carbon dioxide) (electronic energies, gas phase; products apart; lowest routes found; machine-learned potential, ±0.5 kcal/mol)

R = hydroxy: CCN(O)C(=O)O → CCNO.O=C=O

R,barrier relative to R = H / kcal/mol,reaction energy / kcal/mol
H,0,6
silyl,3,6
chloromethyl,1,2
methoxy,-6,0
hydroxy,-5,0
isopropyl,-2,5
(R = H: 44 kcal/mol)